Loss of acetic acid: 6 computed examples (electronic energies, gas phase; products apart; closed-shell steps only; ±0.5 kcal/mol)

(reaction energy; kcal/mol)
CC(=O)OC(O)(O)CS → CC(=O)O.OC(O)=CS: 19
CC(O)(O)OC(F)(F)F → CC(=O)O.OC(F)(F)F: -5
CC(O)(O)c1ccc(C#N)cc1 → CC(=O)O.N#Cc1ccccc1: -1
COCC(C)(O)O → CC(=O)O.COC: 1
C=C(C)CC(O)(O)OC(C)=O → C=C(C)CC(=O)O.CC(=O)O: -2
C=C(C)CC(O)(O)OC(C)=O → C=C(C)C=C(O)O.CC(=O)O: 19